Calculated reactions, lowest barriers found (electronic energies, gas phase; relative to separate molecules; products apart, ions in contact; closed-shell steps only; machine-learned potential)

Reactant: CC/C(O)=C(/C)C(C)N
Product: C/C=C(C)\C(O)=C\C.N
Barrier: 256 ± 3 kJ/mol
Reaction energy: 59 ± 3 kJ/mol

Reactant: CC/C(O)=C(/C)C(C)N
Product: CCC(=O)[C@H](C)[C@@H](C)N
Barrier: 263 ± 3 kJ/mol
Reaction energy: -47 ± 3 kJ/mol

Reactant: CC/C(O)=C(/C)C(C)N
Product: C=C/C(C)=C(/O)CC.N
Barrier: 312 ± 3 kJ/mol
Reaction energy: 53 ± 3 kJ/mol

Reactant: CC/C(O)=C(/C)C(C)N
Product: C.C=C(O)/C(C)=C(\C)N
Barrier: 348 ± 9 kJ/mol
Reaction energy: 56 ± 3 kJ/mol

Reactant: CC/C(O)=C(/C)C(C)N
Product: CC.CC(=C=O)C(C)N
Barrier: 409 ± 3 kJ/mol
Reaction energy: 74 ± 3 kJ/mol

Reactant: [NH2+]=C1SC([O-])=CC1=O
Product: NC(=S)C(O)=C=C=O
Barrier: 245 ± 2 kJ/mol
Reaction energy: 93 ± 2 kJ/mol

Reactant: CC/C=C1/CON1C
Product: C=O.CCC=C=NC
Barrier: 136 ± 9 kJ/mol
Reaction energy: -72 ± 2 kJ/mol

Reactant: BrC1=N[C@H]2C[C@@H]1O2
Product: Br[C@@]12N=CC[C@@H]1O2
Barrier: 151 ± 2 kJ/mol
Reaction energy: -69 ± 2 kJ/mol

Reactant: BrC1=N[C@H]2C[C@@H]1O2
Product: C=C/N=C(/Br)C=O
Barrier: 166 ± 2 kJ/mol
Reaction energy: -74 ± 2 kJ/mol

Reactant: BrC1=N[C@H]2C[C@@H]1O2
Product: C=C/C(Br)=N\C=O
Barrier: 175 ± 9 kJ/mol
Reaction energy: -119 ± 2 kJ/mol

Reactant: BrC1=N[C@H]2C[C@@H]1O2
Product: C1#[N+][C@H]2C[C@@H]1O2.[Br-]
Barrier: 332 ± 9 kJ/mol
Reaction energy: 330 ± 9 kJ/mol

Reactant: BrC1=N[C@H]2C[C@@H]1O2
Product: BrC1=N[C@H]2[CH-][C@@H]1[OH+]2
Barrier: 335 ± 2 kJ/mol
Reaction energy: 327 ± 2 kJ/mol

Reactant: C=CONSC.CSN(C)C=N
Product: C=CON(C=N)SC.CNSC
Barrier: 219 ± 4 kJ/mol
Reaction energy: 29 ± 4 kJ/mol

Reactant: C=CONSC.CSN(C)C=N
Product: CSNOC(C)/N=C/N(C)SC
Barrier: 256 ± 4 kJ/mol
Reaction energy: -102 ± 4 kJ/mol

Reactant: C=CONSC.CSN(C)C=N
Product: CSNOCC/N=C/N(C)SC
Barrier: 348 ± 4 kJ/mol
Reaction energy: -72 ± 4 kJ/mol

Reactant: C=CC1=CC1Cl
Product: C=CC1(Cl)C=C1
Barrier: 130 ± 2 kJ/mol
Reaction energy: 26 ± 2 kJ/mol

Reactant: C=CC1=CC1Cl
Product: ClCC=C1C=C1
Barrier: 151 ± 2 kJ/mol
Reaction energy: 46 ± 2 kJ/mol

Reactant: C=CC1=CC1Cl
Product: C=C=C1C=C1.Cl
Barrier: 208 ± 2 kJ/mol
Reaction energy: 186 ± 2 kJ/mol

Reactant: C=CC1=CC1Cl
Product: C/C=C1C=C/1Cl
Barrier: 299 ± 2 kJ/mol
Reaction energy: 56 ± 2 kJ/mol